Easiest reactions found, calculated (electronic energies, gas phase; products apart; closed-shell steps only)

**C[Si](C)(C)/C=C/C(=O)OCOC(F)(F)F**
1. C.C[Si](C)=C=CC(=O)OCOC(F)(F)F; activation energy 99.9 ± 1.1 kcal/mol   energy change 59.1 ± 1.1 kcal/mol  (loss of methane)

**N#CCCOC(=O)/C=C\Br**
1. C=CC#N.O=C(O)/C=C\Br; activation energy 48.8 ± 0.7 kcal/mol   energy change 15.5 ± 0.7 kcal/mol
2. N#CCCOC(O)=C=CBr; activation energy 72.1 ± 0.7 kcal/mol   energy change 38.8 ± 0.7 kcal/mol  ([1,3] hydrogen shift)
3. N#CCCO.O=C=C=CBr; activation energy 78.3 ± 0.7 kcal/mol   energy change 49.6 ± 0.7 kcal/mol
4. N=C=CCOC(=O)/C=C\Br; activation energy 94.1 ± 0.7 kcal/mol   energy change 25.4 ± 0.7 kcal/mol

**O=C(/C=C/C1CCC1)OCO**
1. C=O.O=C(O)/C=C/C1CCC1; activation energy 24.4 ± 0.5 kcal/mol   energy change 17.0 ± 0.4 kcal/mol  (loss of formaldehyde)

**O=C(/C=C\C(F)F)OCOC(F)(F)F**
1. O/C(=C\C=C(F)F)OCOC(F)(F)F; activation energy 53.0 ± 1.0 kcal/mol   energy change 24.7 ± 1.0 kcal/mol  ([1,5] hydrogen shift)
2. O=C=CCC(F)F.O=COC(F)(F)F; activation energy 61.3 ± 1.0 kcal/mol   energy change 15.2 ± 1.0 kcal/mol
3. O=C=CC=C(F)F.OCOC(F)(F)F; activation energy 73.1 ± 1.0 kcal/mol   energy change 35.9 ± 1.0 kcal/mol
4. O=C(OCOC(F)(F)F)C1CC1(F)F; activation energy 75.7 ± 1.0 kcal/mol   energy change 9.3 ± 1.0 kcal/mol
5. F.O=C(C=C=CF)OCOC(F)(F)F; activation energy 78.8 ± 1.0 kcal/mol   energy change 35.3 ± 1.0 kcal/mol  (loss of hydrogen fluoride)
6. C=O.O=C(/C=C\C(F)F)OC(F)(F)F; activation energy 97.2 ± 1.0 kcal/mol   energy change 20.6 ± 1.0 kcal/mol  (loss of formaldehyde)

**COC(=O)/C=C/c1ccc(F)cc1**
1. COC(=O)[C@@H]1C=C2C=CC(F)=C[C@H]21; activation energy 61.2 ± 0.9 kcal/mol   energy change 46.8 ± 0.9 kcal/mol  (ring closure (ring of 4))

**C#C/C=C\C(=O)OC[SiH3]**
1. [SiH3]COC1=CC=C=CO1; activation energy 36.7 ± 0.7 kcal/mol   energy change 35.5 ± 0.6 kcal/mol  (ring closure (ring of 6))
2. C#C/C=C\C1OC[SiH2]O1; activation energy 50.6 ± 0.7 kcal/mol   energy change -17.3 ± 0.6 kcal/mol
3. C#CC/C=C1/OC[SiH2]O1; activation energy 62.5 ± 0.6 kcal/mol   energy change -18.0 ± 0.6 kcal/mol
4. C#CCC=C=O.O=C[SiH3]; activation energy 67.8 ± 0.7 kcal/mol   energy change 37.6 ± 0.6 kcal/mol

**CN(C)/C=C/C(=O)OC[SiH3]**
1. CN(C)/C=C/C1OC[SiH2]O1; activation energy 47.7 ± 0.7 kcal/mol   energy change -10.4 ± 0.7 kcal/mol
2. C1O[SiH2]1.CN(C)/C=C/C=O; activation energy 72.2 ± 0.7 kcal/mol   energy change 26.4 ± 0.7 kcal/mol
3. CN(C)C/C=C1\OC[SiH2]O1; activation energy 72.7 ± 0.7 kcal/mol   energy change -6.7 ± 0.7 kcal/mol
4. CN1CC1/C=C(\O)OC[SiH3]; activation energy 78.5 ± 0.7 kcal/mol   energy change 34.7 ± 0.7 kcal/mol

**COC(=O)/C=C/NC(C)=O**
1. COC(=O)C/C=N/C(C)=O; activation energy 70.9 ± 0.7 kcal/mol   energy change 10.8 ± 0.7 kcal/mol  ([1,3] hydrogen shift)
2. CC(=O)NC=C=C=O.CO; activation energy 78.8 ± 0.7 kcal/mol   energy change 50.3 ± 0.7 kcal/mol  (loss of methanol)
3. C=C=O.COC(=O)/C=C/N; activation energy 80.9 ± 0.7 kcal/mol   energy change 37.6 ± 0.7 kcal/mol  (loss of ketene)
4. COC(=O)C/C=N\C(C)=O; activation energy 82.1 ± 0.7 kcal/mol   energy change 12.3 ± 0.7 kcal/mol
5. C.COC(=O)/C=C/N=C=O; activation energy 87.7 ± 0.7 kcal/mol   energy change 18.1 ± 0.7 kcal/mol  (loss of methane)

**O=C(/C=C\Br)OCB(O)O**
1. OB1COC(O)(/C=C\Br)O1; activation energy 48.1 ± 0.7 kcal/mol   energy change 13.9 ± 0.7 kcal/mol
2. OB(O)COC1=CC(Br)O1; activation energy 68.6 ± 0.7 kcal/mol   energy change 39.6 ± 0.7 kcal/mol  (ring closure (ring of 4))
3. O=C1CC(Br)OB(O)CO1; activation energy 80.4 ± 0.7 kcal/mol   energy change -1.4 ± 0.7 kcal/mol
4. C=CBr.O=C1OCB(O)O1; activation energy 87.3 ± 0.7 kcal/mol   energy change 11.3 ± 0.7 kcal/mol
5. C=C(Br)C(=O)OCB(O)O; activation energy 99.7 ± 0.8 kcal/mol   energy change -0.8 ± 0.7 kcal/mol

**C#C/C=C\C(=O)OC**
1. COC1=CC=C=CO1; activation energy 36.0 ± 0.4 kcal/mol   energy change 35.4 ± 0.4 kcal/mol  (ring closure (ring of 6))
2. COC=C=CC=C=O; activation energy 61.2 ± 0.4 kcal/mol   energy change 20.9 ± 0.3 kcal/mol  ([1,5] shift of a group)
3. C#C[C@@H]1OC(=O)[C@@H]1C; activation energy 85.0 ± 0.3 kcal/mol   energy change -1.4 ± 0.3 kcal/mol
4. CO[C@@]12C=C=C[C@@H]1O2; activation energy 88.4 ± 2.0 kcal/mol   energy change 78.0 ± 2.0 kcal/mol

**CC(=O)C/C=C\C(=O)OCS(C)=O**
1. CC(=O)/C=C\C=C(/O)OCS(C)=O; activation energy 39.5 ± 0.9 kcal/mol   energy change 14.2 ± 0.9 kcal/mol  ([1,5] hydrogen shift)
2. CS(=O)CO.Cc1cccc(=O)o1; activation energy 48.6 ± 0.9 kcal/mol   energy change 2.1 ± 0.9 kcal/mol
3. C=C/C=C(/OCS(C)=O)OC(C)=O; activation energy 50.3 ± 0.9 kcal/mol   energy change 19.3 ± 0.9 kcal/mol  ([1,5] shift of a group)
4. CC(=O)C/C=C\C(=O)O[CH-][S+](C)O; activation energy 50.9 ± 0.9 kcal/mol   energy change 27.6 ± 0.9 kcal/mol  ([1,3] hydrogen shift)
5. [CH2-][S+](O)COC(=O)/C=C\CC(C)=O; activation energy 52.4 ± 0.9 kcal/mol   energy change 26.3 ± 0.9 kcal/mol  ([1,3] hydrogen shift)
6. CC(=O)CC=C=C(O)OCS(C)=O; activation energy 67.3 ± 1.0 kcal/mol   energy change 38.1 ± 0.9 kcal/mol
7. CC1C=CC(C(=O)OCS(C)=O)O1; activation energy 76.3 ± 2.2 kcal/mol   energy change 6.8 ± 0.9 kcal/mol

**O=C(/C=C/C1CC1)OCOC(F)(F)F**
1. C=C(C)/C=C/C(=O)OCOC(F)(F)F; activation energy 71.4 ± 2.2 kcal/mol   energy change -12.2 ± 1.0 kcal/mol
2. O=COC(F)(F)F.O[C]/C=C/C1CC1; activation energy 95.1 ± 1.0 kcal/mol   energy change 72.9 ± 1.0 kcal/mol